Calculated relative energies of isomers, kcal/mol (gas phase, no zero-point energy; best shapes found; ±0.6 kcal/mol)

isomer,energy
C[C@@H]1O[C@@](C)(ON)[C@H]1S,0.0
C/C(=C\S)OC(C)ON,3.7
C[C@@H](ON)O[C@@H](C)C=S,6.4

isomer,energy
CCC1(O)CSCN1,0.0
CCC(=O)CSCN,5.6
CC/C(O)=C/SCN,9.3

isomer,energy
CC(=N)C(F)CC=O,0.0
CC1=NOCCC1F,27.1
C=CC(F)/C(C)=N\O,36.4
C=C[C@@H](F)[C@@H](C)N=O,53.9
C=C[C@@H](F)[C@H](C)N=O,55.4

isomer,energy
NC(=S)CCC(=O)O,0.0
OC1(O)CCC(=S)N1,10.1
NC1(S)CCC(=O)O1,10.1
N=C(S)CCC(=O)O,14.0
N=C1CCC(O)(O)S1,20.2
C=C(O)OSC(=C)N,62.8